Calculated reaction energies (gas phase, electronic energies; reactants and products apart; machine-learned potential)

reaction, reaction energy (kcal/mol)
NOC(=O)C(O)S>>NO[C@@]1(O)S[C@H]1O,20.4 ± 0.5
NOC(=O)C(O)S>>NOC(=O)C=S.O,16.6 ± 0.5
NOC(=O)C(O)S>>NO.O=C1SC1O,36.0 ± 0.5
NOC(=O)C(O)S>>NO[C@@]1(O)O[C@@H]1S,28.7 ± 0.5
NOC(=O)C(O)S>>NOC(=O)C=O.S,17.8 ± 0.5
NOC(=O)C(O)S>>NO/C(O)=C(\O)S,27.4 ± 0.5
NC(O)C[SiH3]>>C=CN.O[SiH3],-5.3 ± 0.3
NC(O)C[SiH3]>>N.O=CC[SiH3],9.2 ± 0.3
NC(O)C[SiH3]>>C=CO.N[SiH3],8.0 ± 0.3
NC(O)C[SiH3]>>N=CC[SiH3].O,12.2 ± 0.3
NC(O)C[SiH3]>>N/C=C/[SiH3].O,11.3 ± 0.3
NC(O)C[SiH3]>>N/C=C\[SiH3].O,12.1 ± 0.3
NC(O)C[SiH3]>>N.O/C=C\[SiH3],15.8 ± 0.3
NC(O)C[SiH3]>>N.O/C=C/[SiH3],15.4 ± 0.4
NC(O)C[SiH3]>>C[SiH3].NC=O,-2.2 ± 0.3
O=[N+]([O-])[C@@H]1C[C@@H]1F>>[O-][N+]1=CCC(F)O1,-16.2 ± 0.5
O=[N+]([O-])[C@@H]1C[C@@H]1F>>[O-][N+]1=CC(F)CO1,-8.9 ± 0.5
O=[N+]([O-])[C@@H]1C[C@@H]1F>>C=CC(F)ON=O,-15.3 ± 0.5
O=[N+]([O-])[C@@H]1C[C@@H]1F>>FC1C=C1.O=NO,32.1 ± 0.5
O=[N+]([O-])[C@@H]1C[C@@H]1F>>[O-]/[N+](O)=C1\CC1F,27.2 ± 0.5
CSCC(N)Cl>>CSCC=N.Cl,17.8 ± 0.4
CSCC(N)Cl>>CS/C=C\N.Cl,17.0 ± 0.4
CSCC(N)Cl>>CSC(Cl)CN,5.7 ± 0.4
CSCC(N)Cl>>CNC(Cl)CS,6.7 ± 0.4
CN=C=CBr.C[SiH2]C(F)=S>>C/N=C(\C(F)=S)C(Br)[SiH2]C,-37.5 ± 0.7
CN=C=CBr.C[SiH2]C(F)=S>>C/N=C/[C@@H](Br)[Si@H](C)C(F)=S,-46.1 ± 0.7
CN=C=CBr.C[SiH2]C(F)=S>>CN/C(=C\Br)S/C(F)=[SiH]\C,-4.1 ± 0.7
CN=C=CBr.C[SiH2]C(F)=S>>CN(/C=C\Br)[SiH](C)C(F)=S,-51.4 ± 0.7
CN=C=CBr.C[SiH2]C(F)=S>>C[SiH2]C(F)SN(C)C#CBr,12.0 ± 0.7
CC(=O)CC(N)NC(C)=O>>CC1=N[C@@H](N)C[C@@](C)(O)O1,9.3 ± 0.7
CC(=O)CC(N)NC(C)=O>>C=C(O)NC(N)CC(C)=O,23.8 ± 0.7